Calculated reactions, lowest barriers found (gas phase, electronic energies; products apart; closed-shell steps only; ±0.7 kcal/mol)

**CC(=O)OCC(C)OC(C)=O**

| product | barrier (kcal/mol) | reaction energy (kcal/mol) |
|---|---|---|
| C=C(C)OC(C)=O.CC(=O)O | 59.7 | 15.9 |
| C=C(O)OC(C)COC(C)=O | 74.1 | 27.5 |
| C=C(O)OCC(C)OC(C)=O | 75.4 | 26.9 |
| CC(=O)CC(CO)OC(C)=O | 92.4 | 12.7 |

**C=NC(=C)C(O)CC(=O)S**

| product | barrier (kcal/mol) | reaction energy (kcal/mol) |
|---|---|---|
| C=NC(=C)C(O)CC(O)=S | 32.3 | 3.0 |
| C=N[C@@]1(C)SC(=O)C[C@@H]1O | 32.9 | -20.5 |
| C=[N+]=C(C)C(O)CC(=O)[S-] | 34.7 | 19.7 |
| C=C(O)S.C=NC(=C)C=O | 41.1 | 33.0 |
| C=C=NC.O=CCC(=O)S | 59.2 | 23.6 |
| C=N[C@@]1(C)O[C@@H]1CC(=O)S | 61.0 | 7.2 |
| C=N[C@@]1(C)OC(S)=C[C@H]1O | 61.6 | 3.5 |

**CCC(F)(C#N)C(F)(F)Cl**

| product | barrier (kcal/mol) | reaction energy (kcal/mol) |
|---|---|---|
| C/C=C(\C#N)C(F)(F)Cl.F | 68.2 | 5.1 |
| C/C=C(/C#N)C(F)(F)Cl.F | 70.5 | 8.3 |
| C=C.N=C=C(F)C(F)(F)Cl | 74.5 | 59.5 |
| FC(F)(Cl)C1(F)[C]NCC1 | 87.7 | 32.5 |
| C/C=C(/F)C(F)(F)Cl.[C-]#[NH+] | 100.0 | 41.7 |
| C/C=C(\F)C(F)(F)Cl.[C-]#[NH+] | 100.2 | 38.3 |
| CCC(F)(F)C(F)(Cl)C#N | 102.3 | 2.0 |
| C=C(C#N)C(F)(F)Cl.CF | 106.4 | 23.8 |
| F.N#C[C@@]1(F)CC[C@]1(F)Cl | 108.7 | 19.3 |
| C[C@@H]1C(=N)[C@@]1(F)C(F)(F)Cl | 115.4 | 36.3 |